Calculated reaction energies (electronic energies, gas phase; products apart; closed-shell steps only; ±0.03 eV)

product, reaction energy (eV)

# C=CC(N)(COC)ONC
C=CC(N)(COC)[NH+](C)[O-]	+0.40  ([1,2] shift of a group)
C=CC(N)(O)COC.C=N	-0.79